Lowest calculated barriers found (gas phase, no zero-point energy; relative to separate molecules)

reactant: CC(=S)OCl.CN1SN1C(N)N=O
product: CN1SN1/C(N)=N\OC(C)(S)OCl
reaction energy: -30.8 ± 0.9 kcal/mol
barrier: 29.8 ± 0.9 kcal/mol

reactant: CC(=S)OCl.CN1SN1C(N)N=O
product: CN(N(SCl)[C@@H](N)N=O)[C@@]1(C)OS1
reaction energy: -49.9 ± 0.9 kcal/mol
barrier: 45.3 ± 2.2 kcal/mol